Easiest reactions found, calculated (electronic energies, gas phase; reactants and products apart; closed-shell steps only; from a machine-learned potential, ±0.7 kcal/mol)

reactant: ClC1C=CNC1.O=C=C(F)NO
product: O=C=C(F)NO[C@@H]1CNC[C@@H]1Cl
barrier: 66 kcal/mol
reaction energy: -11 kcal/mol


reactant: [BH3-]C(N)C=[N+](C)C
product: BC(N)CN(C)C
barrier: 8 kcal/mol
reaction energy: -1 kcal/mol

reactant: [BH3-]C(N)C=[N+](C)C
product: BC(CN)N(C)C
barrier: 10 kcal/mol
reaction energy: -4 kcal/mol


reactant: C#CNC(=N)Cl.C=CC(N)CF
product: C#C/N=C(/Cl)N[C@@H](C)[C@H](N)CF
barrier: 39 kcal/mol
reaction energy: -24 kcal/mol

reactant: C#CNC(=N)Cl.C=CC(N)CF
product: C#C/N=C(/Cl)N[C@@H](C)[C@@H](N)CF
barrier: 40 kcal/mol
reaction energy: -23 kcal/mol


reactant: C1=NOC[SiH2]1.N[C@@H](O)[C@H]1CO1
product: C=NOC[SiH2]O[C@H](N)[C@H]1CO1
barrier: 33 kcal/mol
reaction energy: -30 kcal/mol

reactant: C1=NOC[SiH2]1.N[C@@H](O)[C@H]1CO1
product: C[C@@H](O[Si@H]1C=NOC1)[C@@H](N)O
barrier: 43 kcal/mol
reaction energy: -70 kcal/mol

reactant: C1=NOC[SiH2]1.N[C@@H](O)[C@H]1CO1
product: N[C@@H](O)CCO[Si@H]1C=NOC1
barrier: 45 kcal/mol
reaction energy: -66 kcal/mol


reactant: FC1=COCO1.NCC[SiH2]N
product: [CH2-]/[O+]=C\[C@@H](F)O[Si@H](N)CCN
barrier: 47 kcal/mol
reaction energy: -10 kcal/mol

reactant: FC1=COCO1.NCC[SiH2]N
product: C=C(F)OCO[SiH](N)CCN
barrier: 59 kcal/mol
reaction energy: -60 kcal/mol


reactant: C[C@@H](O)[C@@]1(N)CSC=NO1
product: CC(O)C(=N)CSCN=O
barrier: 49 kcal/mol
reaction energy: 29 kcal/mol

reactant: C[C@@H](O)[C@@]1(N)CSC=NO1
product: CC(O)C(=N)CS/C=N\O
barrier: 55 kcal/mol
reaction energy: 12 kcal/mol

reactant: C[C@@H](O)[C@@]1(N)CSC=NO1
product: C[C@H]1O[C@H]2NO[C@]1(N)CS2
barrier: 60 kcal/mol
reaction energy: 8 kcal/mol

reactant: C[C@@H](O)[C@@]1(N)CSC=NO1
product: C[C@@H](O)[C@@]1(N)CS[C]NO1
barrier: 72 kcal/mol
reaction energy: 26 kcal/mol


reactant: CC(CN)C1=C[SiH2]1
product: C/C=C1/C[SiH2]1.C=N
barrier: 52 kcal/mol
reaction energy: 27 kcal/mol

reactant: CC(CN)C1=C[SiH2]1
product: C/C=C1\C[SiH2]1.C=N
barrier: 53 kcal/mol
reaction energy: 26 kcal/mol

reactant: CC(CN)C1=C[SiH2]1
product: C=C(C)C1=C[SiH2]1.N
barrier: 62 kcal/mol
reaction energy: 10 kcal/mol

reactant: CC(CN)C1=C[SiH2]1
product: C/C=C1/[SiH2]C1CN
barrier: 66 kcal/mol
reaction energy: 4 kcal/mol

reactant: CC(CN)C1=C[SiH2]1
product: C[C@@H]1CN[C@H]2[SiH2][C@H]12
barrier: 71 kcal/mol
reaction energy: 22 kcal/mol

reactant: CC(CN)C1=C[SiH2]1
product: C=N.CCC1=C[SiH2]1
barrier: 101 kcal/mol
reaction energy: 23 kcal/mol


reactant: C=C=NC(O)S.NC#CCS
product: C=C(/N=C(\O)S)/C(N)=C/CS
barrier: 32 kcal/mol
reaction energy: -66 kcal/mol